Calculated relative energies of isomers, kcal/mol (gas phase, electronic energies; best shapes found; machine-learned potential, ±0.7 kcal/mol)

CC(C)=C(O)C#CO[SiH2]Cl  0.0
CC(C)=C(O)C#C[SiH2]OCl  50.6
C=C(C)C(O)=C=C[SiH2]OCl  58.5
CC(C)=C1O/C1=C/[SiH2]OCl  71.1

C=C/C(NC)=C(/C)N=C  0.0
C=C=C(NC)/C(C)=N\C  11.8
C=NC1(C)C(C)=C1NC  25.0

C=C(ON)C(C)(N)CC  0.0
CC[C@]1(C)N[C@@]1(C)ON  6.6
C=C([NH2+][O-])C(C)(N)CC  16.7
C=C(ON)C(C)([NH3+])[CH-]C  71.8

CC(=O)/C(N)=C(/C)C(C)CN  0.0
C/C(O)=C(\N)[C@]1(C)C[C@H]1CN  24.3
C/C(O)=C1/N[C@]1(C)[C@@H](C)CN  31.9
C[C@H](CN)[C@@]1(C)C(=N)[C@]1(C)O  34.1